Computed reactions and their energies (gas phase, electronic energies; relative to separate molecules; ±0.5 kcal/mol)

**C#CC(=O)O.O=CO**
- C#CC(O)(O)OC=O: energy change +5 kcal/mol
- O=CO/C=C/C(=O)O: energy change -34 kcal/mol
- C=C(OC=O)C(=O)O: energy change -30 kcal/mol

**C#CBr.O=CO**
- C=C(Br)OC=O: energy change -31 kcal/mol
- O=CO/C=C/Br: energy change -32 kcal/mol
- OC1C=C(Br)O1: energy change -7 kcal/mol
- OC(O)C#CBr: energy change +1 kcal/mol

**C#CCC.O=CO**
- C=C(CC)OC=O: energy change -27 kcal/mol
- CC/C=C/OC=O: energy change -26 kcal/mol
- CC=C=CC(O)O: energy change -2 kcal/mol
- CC=C=COCO: energy change +11 kcal/mol
- CCC1=COC1O: energy change +1 kcal/mol
- CCC#CC(O)O: energy change +1 kcal/mol